Substituent effects on [R]CC(OC)OC (loss of methane), computed (electronic energies, gas phase; products apart; closed-shell steps only; lowest routes found)

R = dimethylamino: COC(CN(C)C)OC → C.COC(=O)CN(C)C

| R | barrier (kcal/mol) | reaction energy (kcal/mol) |
|---|---|---|
| 4-fluorophenyl | 87 ± 2 | -19 ± 1 |
| 4-pyridyl | 89 ± 2 | -18 ± 1 |
| dimethylamino | 90 ± 2 | -18 ± 1 |
| 4-(trifluoromethyl)phenyl | 99 ± 1 | -19 ± 1 |
| 2-furyl | 87 ± 2 | -19 ± 1 |
| 4-cyanophenyl | 92 ± 2 | -18 ± 1 |
| hydroxy | 88 ± 2 | -20 ± 1 |
| oxiranyl | 88 ± 2 | -19 ± 1 |
| chloromethyl | 89 ± 2 | -20 ± 1 |
| trifluoromethyl | 92 ± 2 | -17 ± 1 |
| trifluoromethoxy | 89 ± 2 | -16 ± 1 |
| ethyl | 98 ± 1 | -21 ± 1 |
| carboxy | 97 ± 1 | -18 ± 1 |
| 2-hydroxyethyl | 87 ± 2 | -22 ± 1 |
| cyano | 98 ± 1 | -16 ± 1 |
| propynyl | 98 ± 1 | -18 ± 1 |
| methyl | 98 ± 1 | -21 ± 1 |
| tert-butyl | 88 ± 2 | -21 ± 1 |
| methoxycarbonyl | 97 ± 1 | -17 ± 1 |
| hydroxymethyl | 97 ± 1 | -21 ± 1 |
| isopropenyl | 98 ± 1 | -21 ± 1 |
| bromo | 105 ± 1 | -17 ± 1 |
| isopropyl | 87 ± 2 | -22 ± 1 |
| allyl | 99 ± 1 | -21 ± 1 |
| acetamido | 94 ± 1 | -19 ± 1 |